Isomers by computed energy, kcal/mol (gas phase, electronic energies; best shapes found)

C=C(C=O)C/C=C/P < C=C1CC(CP)C1=O < CC(=C=O)C/C=C/P < C=C1CC(CP)=C1O < OC1=C2CPCC1C2 < O=C1[C@@H]2CPC[C@@H]1C2
0.0, 1.0 ± 0.6, 3.0 ± 0.6, 11.1 ± 0.6, 23.0 ± 0.6, 79.5 ± 0.6

C=C[C@@]1(C)[C@H](C#N)[C@]1(O)C=C < C=C=C1OC(=N)CC1(C)C=C < C=C=C1OC(N)=CC1(C)C=C < C=C=C(O)C(C)(C=C)C=C=N
0.0, 4.5 ± 0.8, 14.3 ± 0.8, 34.7 ± 0.8

COC1(C(C)=O)C=CSC1 < COC(=C=CC(C)=O)CS < C#CC(CS)(OC)C(C)=O
0.0, 26.1 ± 0.7, 34.9 ± 0.7

CCC1CC(C)=CC1=O < CCCCC(C)=C=C=O < CCC1CC(C)=C=C1O
0.0, 41.0 ± 0.4, 61.2 ± 0.4

C=C(F)/C=C(\C)C(=N)C=O < C=C1C=C(F)COCC1=N < CC=C=C(F)COCC#N < CC1=C=C(F)COCC1=N < CC1=C2C(F)=COCC12N
0.0, 2.6 ± 0.7, 23.7 ± 0.7, 28.1 ± 0.7, 41.0 ± 0.7

C=CC(=O)/C=C/C < C=CC1=CCCO1 < C=CC(=O)C1CC1 < C=C/C=C(\O)C=C < O=C1[C@H]2CCC[C@@H]12 < C=CC(O)=C1CC1 < C=C=C(O)C1CC1 < CC1C(=O)C12CC2 < C=C[C@]1(O)[C@@H]2C[C@@H]21
0.0, 2.1 ± 0.3, 6.4 ± 0.3, 6.9 ± 0.3, 8.5 ± 0.3, 27.0 ± 0.3, 34.0 ± 0.3, 36.6 ± 0.3, 40.7 ± 0.3

C=C1CC1(C)N=C=S < CC1=C(CSC#N)C1 ≈ CC1=CC12CSC2=N
0.0, 14.6 ± 0.6, 14.6 ± 0.6

CC(=O)NC(=O)C1CC1 < C/C(O)=N\C(=O)C1CC1 < CC(=O)/N=C(/O)C1CC1 < C=C(O)NC(=O)C1CC1
0.0, 12.0 ± 0.6, 13.6 ± 0.6, 19.9 ± 0.6

C[C@@H](F)[C@H]1S[C@@H]1C < C[C@@H]1S[C@@H]1[C@@H](C)F < C/C(F)=C/C(C)S < C/C(F)=C/CCS < C/C=C\C(C)(F)S
0.0, 1.1 ± 0.5, 4.7 ± 0.5, 5.4 ± 0.5, 7.1 ± 0.5

CSc1c[nH]c2ccccc12 < C1=CC2CSc3c[nH]c(c32)C1 < CSC1=C2C=CC=CC2N=C1
0.0, 25.2 ± 0.8, 40.2 ± 0.8